Computed reactions, easiest found (electronic energies, gas phase; relative to separate molecules; products apart, ions in contact; closed-shell steps only)

reaction, barrier, reaction energy (kcal/mol)
BC(=C)NCO.C[SiH2]C1=CN1>>[BH2-]=C1CC2NC2([SiH2]C)[NH+]1CO,0 ± 1,-46 ± 1
CC(C)(C)c1ccc(N[N+](=O)[O-])cc1>>CC(C)(C)C1=CC(ON=O)C(=N)C=C1,45 ± 1,13 ± 1
C=C(SF)N(C)CBr>>CN(CBr)C1(F)CS1,40 ± 1,-9 ± 1
C=C(SF)N(C)CBr>>CN(CBr)C(=S)CF,50 ± 2,-22 ± 1
C=C(SF)N(C)CBr>>C=C(Br)SF.C=NC,63 ± 1,27 ± 1
C=C(SF)N(C)CBr>>C=C(F)SN(C)CBr,68 ± 1,-2 ± 1
C=C(SF)N(C)CBr>>C=NC(=C)SF.CBr,82 ± 1,21 ± 1
CSc1ccc(B(O)O)cc1>>CSC1=CCC2(C=C1)OB2O,78 ± 1,64 ± 1
CSc1ccc(B(O)O)cc1>>OB(O)[C@@H]1C=C[C@]2(C=C1)CS2,89 ± 1,30 ± 1
CC(O)(O)CCl.CC/N=C/ON>>CCN[C@H](ON)O[C@](C)(O)CCl,27 ± 1,-12 ± 1
CONCC1(Cl)CC1>>CO.N=CC1(Cl)CC1,59 ± 1,-20 ± 1
CONCC1(Cl)CC1>>CONC=C1CC1.Cl,69 ± 1,28 ± 1
CONCC1(Cl)CC1>>C=C(Cl)CCNOC,77 ± 2,-7 ± 1
CONCC1(Cl)CC1>>COCNC1(Cl)CC1,89 ± 1,-31 ± 1
O[C@]12C[C@H](NC(=C=S)S1)O2>>O=C(O)C/C=[NH+]\C([S-])=C=S,17 ± 1,-7 ± 1
O[C@]12C[C@H](NC(=C=S)S1)O2>>C=C(O)SC(=C=S)NC=O,37 ± 1,-16 ± 1
PN1CN=NC2CN21>>PN1CN=[N+]=CC[N-]1,32 ± 2,25 ± 2
PN1CN=NC2CN21>>[PH-]N1CN=[NH+]C2CN21,42 ± 1,29 ± 2
PN1CN=NC2CN21>>[PH-]N1CN=NC2C[NH+]21,45 ± 1,42 ± 1
PN1CN=NC2CN21>>[PH-]N1C[NH+]=NC2CN21,49 ± 1,27 ± 2
PN1CN=NC2CN21>>C=N/N=C\C/N=N\P,49 ± 1,-7 ± 1
PN1CN=NC2CN21>>CN1C=NN=CN1P,51 ± 1,-26 ± 1
PN1CN=NC2CN21>>PN1C=NN=CCN1,52 ± 1,-21 ± 1
PN1CN=NC2CN21>>C=N/N=C/C/N=N/P,55 ± 1,-12 ± 1
C/C=C(F)/C(Cl)=N\Cl>>C[C@H](Cl)[C@@]1(F)N=C1Cl,50 ± 2,-6 ± 1
C/C=C(F)/C(Cl)=N\Cl>>CC1C(F)=C(Cl)N1Cl,53 ± 1,17 ± 1
C/C=C(F)/C(Cl)=N\Cl>>C=CC(F)=C=NCl.Cl,75 ± 1,31 ± 1
NC(=O)c1ccc(F)cc1>>N=C(O)c1ccc(F)cc1,45 ± 1,11 ± 1
NC(=O)c1ccc(F)cc1>>Fc1ccccc1.N=C=O,80 ± 1,18 ± 1
C[BH2-]OC=[SH+]>>BC.OC=S,35 ± 1,12 ± 1
C[BH2-]OC=[SH+]>>CBOCS,57 ± 1,-40 ± 1
C=CC1(Cl)CN1.OC/N=C(\O)P>>C=CC1=NC1.OC/[NH+]=C(\O)P.[Cl-],24 ± 1,-5 ± 1
C=CC1(Cl)CN1.OC/N=C(\O)P>>C[C@H](N(CO)C(O)=P)[C@@]1(Cl)CN1,34 ± 1,-22 ± 1
C=CC1(Cl)CN1.OC/N=C(\O)P>>O/C=N\[C@](O)(P)CC[C@]1(Cl)CN1,38 ± 1,-31 ± 1